Calculated barriers (gas phase, no zero-point energy; relative to separate molecules; closed-shell steps only)

Reactions of CC(C)(C)CC#[O+]
→ CC[C+](C)C.[C-]#[O+]: activation energy 126 ± 1 kJ/mol
→ C.CC(C)=CC#[O+]: activation energy 265 ± 1 kJ/mol
→ CC1(C)CC(=[OH+])C1: activation energy 334 ± 1 kJ/mol

Reactions of C=C(C)NC.CC(C)(O)CF
→ CNC(C)(C)OC(C)(C)CF: activation energy 139 ± 3 kJ/mol

Reactions of N=C=NCCl
→ C=NC(=N)Cl: activation energy 177 ± 1 kJ/mol
→ C=NC#N.Cl: activation energy 191 ± 2 kJ/mol
→ N=C/N=C/Cl: activation energy 320 ± 1 kJ/mol
→ N#CNCCl: activation energy 330 ± 2 kJ/mol
→ N#C/N=C/Cl.[H][H]: activation energy 335 ± 1 kJ/mol
→ N#C/N=C\Cl.[H][H]: activation energy 343 ± 1 kJ/mol
→ NC1=NC1Cl: activation energy 397 ± 2 kJ/mol

Reactions of CCC1=CC(=O)NC1=O.CNC
→ CCC1=CC(O)(N(C)C)NC1=O: activation energy 131 ± 4 kJ/mol
→ CCC1=CC(=O)NC1(O)N(C)C: activation energy 141 ± 4 kJ/mol

Reactions of CO.N=C=NCF
→ COC(=N)NCF: activation energy 130 ± 2 kJ/mol
→ CO/C(N)=N\CF: activation energy 135 ± 2 kJ/mol
→ CN/C(O)=N/CF: activation energy 268 ± 2 kJ/mol

Reactions of N=C=NCc1ccncc1.[SiH4]
→ N=CN([SiH3])Cc1ccncc1: activation energy 143 ± 3 kJ/mol
→ [SiH3]N/C=N/Cc1ccncc1: activation energy 145 ± 3 kJ/mol
→ N=C=NCC1=CCN=CC1[SiH3]: activation energy 177 ± 3 kJ/mol
→ N=C=NCC1=CC([SiH3])N=CC1: activation energy 184 ± 3 kJ/mol
→ N=C=NC[C@H]1C=CN=C[C@@H]1[SiH3]: activation energy 292 ± 3 kJ/mol

Reactions of Br.CN(C)C1=CC(=O)NC1=O
→ CN(C)C1(Br)CC(=O)NC1=O: activation energy 24 ± 3 kJ/mol
→ CN(C)C1(Br)C=C(O)NC1=O: activation energy 66 ± 3 kJ/mol
→ C[N+](C)=C(C=C=O)C(=N)O.[Br-]: activation energy 109 ± 3 kJ/mol

Reactions of CCC(CS)CNS
→ CCC1CNSC1.S: activation energy 307 ± 2 kJ/mol
→ C=S.CCCCNS: activation energy 337 ± 2 kJ/mol
→ CCC(S)CCNS: activation energy 384 ± 2 kJ/mol

Reactions of C=C(C)PC(F)Cl
→ C=C(C)/P=C\F.Cl: activation energy 221 ± 2 kJ/mol
→ C=C(C)/P=C/F.Cl: activation energy 225 ± 2 kJ/mol
→ C=C(C)/P=C\Cl.F: activation energy 242 ± 2 kJ/mol
→ C=C(C)[PH](F)=CCl: activation energy 243 ± 2 kJ/mol
→ C=C(C)/P=C/Cl.F: activation energy 245 ± 2 kJ/mol
→ CC(C)=PC(F)Cl: activation energy 247 ± 2 kJ/mol

Reactions of NCC1=CC(=O)NC1=O.O=CO
→ NC[C@H]1C(=O)NC(=O)[C@@H]1OC=O: activation energy 158 ± 4 kJ/mol

Reactions of C=CC(=C)C.CCN=C=N
→ C=C(C)C(C)N(C#N)CC: activation energy 128 ± 3 kJ/mol
→ C=CC(C)(C)N(C#N)CC: activation energy 132 ± 3 kJ/mol
→ C=C(C)C(C)C(=N)/N=C/C: activation energy 146 ± 3 kJ/mol
→ C=C(C)CCN(C#N)CC: activation energy 146 ± 3 kJ/mol
→ C=CC(C)CN(C#N)CC: activation energy 156 ± 3 kJ/mol

Reactions of C=C1[C@H](Br)[C@]1(C)O
→ Br.C=C=CC(C)=O: activation energy 122 ± 2 kJ/mol
→ CC1=C(CO)C1Br: activation energy 304 ± 2 kJ/mol